Calculated barriers (gas phase, electronic energies)

N[C@@H]1[C@@H]2CS[C@H]12
  C=CC(N)C=S   barrier 36.6 ± 2.0 kcal/mol
  N=CC1[CH-][SH+]C1   barrier 52.3 ± 0.5 kcal/mol
  [NH3+][CH-]C1C=CS1   barrier 65.5 ± 0.5 kcal/mol